Lowest calculated barriers found (electronic energies, gas phase; reactants and products apart)

**C=C/C(=N/N)C(Br)CS**

| product | barrier (eV) | reaction energy (eV) | kind |
|---|---|---|---|
| Br.C=C/C(=C/CS)N=N | 1.19 ± 0.03 | +1.15 ± 0.03 | loss of hydrogen bromide |
| C[C@@H]1SC[C@@H](Br)/C1=N\N | 2.42 ± 0.03 | -0.91 ± 0.03 |  |
| C=C=C(NN)C(Br)CS | 2.99 ± 0.03 | +0.91 ± 0.03 | [1,3] hydrogen shift |


**C=C(F)CC=N.O=NS**

| product | barrier (eV) | reaction energy (eV) | kind |
|---|---|---|---|
| N=CCC(F)(CS)N=O | 1.21 ± 0.03 | -0.81 ± 0.03 |  |
| CC(F)(CC=N)ON=S | 1.33 ± 0.03 | -0.91 ± 0.03 | addition |
| N=C/C=C(\F)CONS | 1.51 ± 0.03 | -0.32 ± 0.03 | addition |
| N=CC/C(F)=C/N=O.S | 2.05 ± 0.03 | +0.07 ± 0.03 |  |


**CC[C@@](Cl)(SC)[C@@H](C)O**

| product | barrier (eV) | reaction energy (eV) | kind |
|---|---|---|---|
| CC/C(SC)=C(/C)O.Cl | 1.71 ± 0.03 | +0.61 ± 0.03 | loss of hydrogen chloride |
| CC[C@](C)(SCl)[C@@H](C)O | 2.76 ± 0.03 | +0.20 ± 0.03 |  |
| CC/C(Cl)=C(\C)O.CS | 3.15 ± 0.09 | +0.75 ± 0.03 | loss of methanethiol |
| C=CC(Cl)(CC)SC.O | 3.26 ± 0.03 | +0.69 ± 0.03 | loss of water |
| CC=O.CCC(Cl)SC | 3.99 ± 0.03 | +0.67 ± 0.03 | loss of acetaldehyde |


**CN(C=O)CO**

| product | barrier (eV) | reaction energy (eV) | kind |
|---|---|---|---|
| C/N=C/O.C=O | 1.33 ± 0.02 | +1.34 ± 0.02 | loss of formaldehyde |
| C=O.CNC=O | 2.44 ± 0.02 | +0.84 ± 0.02 | loss of formaldehyde |
| C=NC.O=CO | 2.81 ± 0.02 | +0.83 ± 0.02 | loss of formic acid |
| C/N=C/OCO | 2.84 ± 0.02 | +0.58 ± 0.02 | [1,3] shift of a group |
| CN1COC1O | 2.87 ± 0.02 | +1.19 ± 0.02 |  |
| CO/C=N/CO | 3.26 ± 0.02 | +0.87 ± 0.02 | [1,3] shift of a group |
| CN(C=O)C=O.[H][H] | 3.87 ± 0.02 | +0.73 ± 0.02 | loss of hydrogen |